Easiest reactions found, calculated (electronic energies, gas phase; products apart, ions in contact; machine-learned potential)

**CCC(C)(Br)CCN**

| product | barrier (kcal/mol) | reaction energy (kcal/mol) |
|---|---|---|
| Br.CC/C(C)=C\CN | 43 ± 1 | 22 ± 1 |
| C=C(CC)CC[NH3+].[Br-] | 43 ± 1 | 7 ± 1 |
| Br.C/C=C(\C)CCN | 45 ± 1 | 21 ± 1 |
| Br.C=C(CC)CCN | 45 ± 1 | 22 ± 1 |
| C=CC(C)(Br)CC.N | 64 ± 1 | 14 ± 1 |

**CS(=O)C1=CC([O-])(F)C=CC1=O**

| product | barrier (kcal/mol) | reaction energy (kcal/mol) |
|---|---|---|
| CS(=O)C1=C([O-])C=CC(=O)C1F | 5 ± 1 | -5 ± 1 |
| CS(=O)C1=CC(=O)C(F)C=C1[O-] | 6 ± 1 | 0 ± 1 |
| CS(=O)C1=CC(=O)C=CC1([O-])F | 9 ± 1 | -4 ± 1 |

**CC#C[C@@H]1NS[C@@]1(C)S**

| product | barrier (kcal/mol) | reaction energy (kcal/mol) |
|---|---|---|
| CC#CC(NS)C(C)=S | 40 ± 1 | -2 ± 1 |
| CC#CC=N.CC(=S)S | 45 ± 2 | 1 ± 1 |
| CC=C=CNSC(C)=S | 48 ± 1 | -10 ± 1 |
| C=C(S)SNC=C=CC | 51 ± 1 | 1 ± 1 |